Calculated reactions, lowest barriers found (gas phase, electronic energies; products apart; closed-shell steps only; from a machine-learned potential, ±2 kJ/mol)

# CCC(Cl)N(C=O)CS

| product | barrier (kJ/mol) | reaction energy (kJ/mol) |
|---|---|---|
| C=S.CCC(Cl)/N=C/O | 158 | +139 |
| CCC(Cl)NCSC=O | 202 | +17 |
| C=S.CCC(Cl)NC=O | 208 | +91 |
| C=S.CCC(Cl)/N=C\O | 262 | +144 |
| CC(CCl)N(C=O)CS | 305 | +1 |
| O[C@H]1CC[C@H](Cl)N1CS | 393 | +10 |

---

# CCCC(N)SCC

| product | barrier (kJ/mol) | reaction energy (kJ/mol) |
|---|---|---|
| CCCC([S-])[NH2+]CC | 291 | +96 |
| CC/C=C/SCC.N | 318 | +62 |
| C=C.CCCC(N)S | 323 | +105 |
| CCC.CCSC=N | 438 | +62 |

---

# C=C(S)CC(=O)OC

| product | barrier (kJ/mol) | reaction energy (kJ/mol) |
|---|---|---|
| C=C1CC(O)(OC)S1 | 170 | +86 |
| C=C1CC(=O)S1.CO | 203 | +103 |
| C=C(O)OC.C=C=S | 232 | +205 |
| COC(=O)CC(C)=S | 243 | -14 |
| COC1CC(=S)CO1 | 359 | +63 |
| C=C=S.COC(C)=O | 371 | +96 |